Reactions found by calculation (gas phase, electronic energies; products apart; closed-shell steps only; from a machine-learned potential, ±2 kJ/mol)

S=C[O:1][CH:2]1ON[SiH2:4][CH2:3]1 → S=C[O:1][SiH2:4]NO[CH:2]=[CH2:3] (rearrangement): broken O1–C2, C3–Si4; formed O1–Si4; energy change -62 kJ/mol, Ea = 172 kJ/mol

S=[CH:1][O:2][CH:3]1C[SiH2]NO1 → C1[SiH2]NO[C:3]1=[O:2].S=[CH2:1] (fragmentation): broken C1–O2, C3–H4; formed C1–H4; energy change +32 kJ/mol, Ea = 250 kJ/mol

S=CO[CH:1]1[CH2:2][SiH2]N[O:3]1 → S=CO/[CH:1]=[CH:2]/[SiH2]N[OH:3] (rearrangement): broken C1–O3, C2–H4; formed O3–H4; energy change +43 kJ/mol, Ea = 322 kJ/mol

S=COC1C[SiH2:1]N[O:2]1 → S=COC1C[SiH-:1]N[OH+:2]1 (hydrogen shift): broken Si1–H3; formed O2–H3; energy change +322 kJ/mol, Ea = 329 kJ/mol

S=[CH:1][O:2][CH:3]1ON[SiH2][CH2:4]1 → S=[CH:1][CH2:4][SiH2]NO[CH:3]=[O:2] (rearrangement): broken C1–O2, C3–C4; formed C1–C4; energy change -33 kJ/mol, Ea = 343 kJ/mol